Calculated reactions, lowest barriers found (gas phase, electronic energies; products apart; closed-shell steps only; machine-learned potential)

**CC(C)[SiH2]C([SiH3])(C#N)NCF**
  C=NC([SiH3])(C#N)[SiH2]C(C)C.F   barrier 43.4 ± 0.8 kcal/mol   energy change 8.8 ± 0.8 kcal/mol  (loss of hydrogen fluoride)
  CC(C)/[SiH]=C(\C#N)NCF.[SiH4]   barrier 54.8 ± 0.8 kcal/mol   energy change 42.3 ± 0.8 kcal/mol
  CC(C)[SiH2]C1([SiH3])C(=N)N1CF   barrier 89.8 ± 0.8 kcal/mol   energy change 30.0 ± 0.8 kcal/mol
  C[C@@H]1CC(=N)[C@@]([SiH3])(NCF)[SiH2]1   barrier 100.4 ± 0.8 kcal/mol   energy change -2.1 ± 0.8 kcal/mol


**C#C/C(N)=C(/NS)N(N)S**
  C#CC(N)/C(NS)=[N+](/N)[S-]   barrier 25.6 ± 0.7 kcal/mol   energy change -0.5 ± 0.7 kcal/mol  ([1,4] hydrogen shift)
  C#CC(=N)C(=N)N(N)S.S   barrier 27.4 ± 2.1 kcal/mol   energy change -0.9 ± 0.7 kcal/mol  (loss of hydrogen sulfide)
  C#C/C(N)=C(/NS)N([NH3+])[S-]   barrier 32.1 ± 0.7 kcal/mol   energy change 22.3 ± 0.7 kcal/mol  ([1,3] hydrogen shift)


**S=C1C2=CC1(Br)C=NO2**
  C#N.O=C1C=C(Br)C1=S   barrier 1.1 ± 0.6 kcal/mol   energy change -76.1 ± 0.6 kcal/mol  (retro-[4+2] cycloaddition)
  S=C=C1C=C(Br)C=NO1   barrier 6.2 ± 0.7 kcal/mol   energy change -52.5 ± 0.7 kcal/mol  (ring opening)
  O=[N+]=CC1(Br)C=C=C1[S-]   barrier 28.2 ± 2.1 kcal/mol   energy change 21.7 ± 2.1 kcal/mol  (ring opening)


**C[C@@]1(Cl)N[C@H](CN)CS1**
  CC1=NC(CN)CS1.Cl   barrier 8.9 ± 0.6 kcal/mol   energy change 3.4 ± 0.6 kcal/mol  (loss of hydrogen chloride)
  C=C(Cl)NC(CN)CS   barrier 51.3 ± 0.7 kcal/mol   energy change 18.9 ± 0.6 kcal/mol
  C/C(Cl)=N/C(CN)CS   barrier 57.1 ± 0.7 kcal/mol   energy change 8.2 ± 0.6 kcal/mol
  CC1(Cl)N[C-](C[NH3+])CS1   barrier 66.8 ± 0.6 kcal/mol   energy change 64.6 ± 0.6 kcal/mol  ([1,3] hydrogen shift)
  C=C(CN)NC(C)(S)Cl   barrier 81.6 ± 0.6 kcal/mol   energy change 18.6 ± 0.6 kcal/mol


**C=C(CCC)C(N)(N)OC**
  C=C(CCC)C(=N)N.CO   barrier 41.6 ± 0.7 kcal/mol   energy change 6.1 ± 0.7 kcal/mol  (loss of methanol)
  C=C.C=C(C)C(N)(N)OC   barrier 60.0 ± 0.7 kcal/mol   energy change 24.1 ± 0.7 kcal/mol  (loss of ethylene)
  CCCC1(C)COC1(N)N   barrier 67.2 ± 2.1 kcal/mol   energy change -7.0 ± 0.7 kcal/mol
  C=CCCC.COC(=N)N   barrier 92.8 ± 0.7 kcal/mol   energy change 4.8 ± 0.7 kcal/mol
  COC(N)(N)C1CCCC1   barrier 106.9 ± 0.8 kcal/mol   energy change -16.6 ± 0.7 kcal/mol


**O=NC1(O)CCCO1**
  O=CCC/C(O)=N\O   barrier 41.4 ± 0.6 kcal/mol   energy change -13.8 ± 0.6 kcal/mol
  O=NC(=O)CCCO   barrier 46.1 ± 0.6 kcal/mol   energy change 10.7 ± 2.1 kcal/mol
  O.O=NC1=CCCO1   barrier 74.9 ± 0.6 kcal/mol   energy change 25.5 ± 0.6 kcal/mol  (loss of water)
  CCCOC(=O)N=O   barrier 86.7 ± 0.6 kcal/mol   energy change 3.6 ± 2.1 kcal/mol


**CCCCP(CC)CO**
  C=C.CCCCPCO   barrier 79.0 ± 0.7 kcal/mol   energy change 30.0 ± 0.6 kcal/mol  (loss of ethylene)
  C=O.CCCCPCC   barrier 81.2 ± 0.6 kcal/mol   energy change 21.0 ± 0.6 kcal/mol  (loss of formaldehyde)
  C=CC.CCP(C)CO   barrier 91.7 ± 2.1 kcal/mol   energy change 22.0 ± 0.6 kcal/mol  (loss of propene)


**C[C@@]1(CO)C[C@H]1ON**
  C[C@@]1(CO)C[C@H]1[NH2+][O-]   barrier 71.0 ± 2.1 kcal/mol   energy change 16.7 ± 0.6 kcal/mol  ([1,2] shift of a group)